Addition, calculated barrier and reaction energy (electronic energies, gas phase; relative to separate molecules; closed-shell steps only)

(barrier, reaction energy; kcal/mol)
CC1OC=CO1.NSON=C=O | CC1OC=C(C(=O)NOSN)O1 | 32.6 ± 0.8 | -33.2 ± 0.8
C=C(C)COO.F | CC(CF)COO | 52.0 ± 0.5 | -11.7 ± 0.5
COO.c1c[nH]cn1 | COOC1C=NCN1 | 52.5 ± 0.6 | 6.6 ± 0.6
C=NC(C)=S.CC(Cl)CBr | C/N=C(/C)S[C@@H](Br)[C@H](C)Cl | 51.4 ± 0.7 | -14.3 ± 0.7
Fn1cccc1.OC(CCl)N=S | O[C@@H](N=S)[C@@H](Cl)[C@@H]1C=CCN1F | 60.0 ± 2.2 | -12.4 ± 2.2
BrC1=CNOC1.FC1OC=C1Br | F[C@@H]1OC[C@@]1(Br)[C@]1(Br)C=NOC1 | 23.0 ± 0.9 | -53.2 ± 0.8